Computed reactions and their energies (gas phase, no zero-point energy; relative to separate molecules; machine-learned potential, ±4 kJ/mol)

reaction, reaction energy (kJ/mol)
O/C=C/C1CCC1.c1c[nH]cn1 >> O=C[C@H](C1CCC1)[C@H]1CNC=N1  -47